Calculated reactions (gas phase, no zero-point energy; products apart)

N[C@:1]12C(=C[CH2:2]1)CO[C@@H]2CF>>N[C:1]1=C(C=[CH2:2])COC1CF
broken C1-C2
activation energy 32.3 ± 0.7 kcal/mol, reaction energy -29.0 ± 0.7 kcal/mol


C[N:2](C=[CH2:1])[S:3][CH:4](C)F>>C/[N:2]=C/[CH3:1].C[C:4](F)=[S:3]
broken N2-S3, C4-H5; formed C1-H5
activation energy 41.4 ± 0.6 kcal/mol, reaction energy 1.9 ± 0.6 kcal/mol

C[N:2](C=[CH2:1])[S:3][CH:4](C)F>>C/[N:2]=C\[CH3:1].C[C:4](F)=[S:3]
broken N2-S3, C4-H5; formed C1-H5
activation energy 47.2 ± 0.6 kcal/mol, reaction energy 5.4 ± 0.6 kcal/mol

C=CN(C)S[CH:1]([CH3:2])[F:3]>>C=CN(C)S[CH:1]=[CH2:2].[FH:3]
broken C1-F3, C2-H4; formed F3-H4
activation energy 56.0 ± 0.6 kcal/mol, reaction energy 16.4 ± 0.6 kcal/mol


C=C1C[C@H]2N[C@]1(C)[C@H:2]([Br:3])[CH2:1]2>>C=C1C[C@H]2N[C@]1(C)[CH:2]=[CH:1]2.[BrH:3]
broken C1-H4, C2-Br3; formed Br3-H4
activation energy 49.0 ± 0.7 kcal/mol, reaction energy 28.0 ± 0.7 kcal/mol

C[C@]12C(=[CH2:1])[CH2:2][C@H:3](C[C@H]1Br)[NH:4]2>>C[C@]1(C([CH3:1])=[CH2:2])[C@H](Br)C[CH:3]=[N:4]1
broken C2-C3, N4-H5; formed C1-H5
activation energy 72.2 ± 2.1 kcal/mol, reaction energy 6.9 ± 0.7 kcal/mol

C[C@@]12[C@H](Br)C[C@@H](C[C:2]1=[CH2:1])[NH:3]2>>C[C@@]12[C@H](Br)C[C@H]3C[C@:2]1([CH3:1])[N:3]32
broken N3-H4; formed C1-H4, C2-N3
activation energy 88.4 ± 0.7 kcal/mol, reaction energy 22.2 ± 0.7 kcal/mol


C[C@@H:1]([Cl:2])[C@@H:3]1[C@H](N)C[C@H:4]1C>>C[C@H:1]1[C@H:3]([Cl:2])[C@H](N)C[C@H:4]1C
broken C1-Cl2, C3-C4; formed C1-C4, Cl2-C3
activation energy 53.1 ± 0.6 kcal/mol, reaction energy -15.9 ± 0.6 kcal/mol

C[C@@H]1C[C@@H](N)[C@H:3]1[C@@H:1](C)[Cl:2]>>C[C@@H]1C[C@@H](N)/[C:3]1=[CH:1]/C.[ClH:2]
broken C1-Cl2, C3-H4; formed Cl2-H4
activation energy 57.7 ± 0.6 kcal/mol, reaction energy 21.9 ± 0.6 kcal/mol

C[C@@H]1C[C@@H](N)[C@H]1[C@@H:2]([CH3:1])[Cl:3]>>C[C@@H]1C[C@@H](N)[C@H]1[CH:2]=[CH2:1].[ClH:3]
broken C1-H4, C2-Cl3; formed Cl3-H4
activation energy 57.7 ± 0.6 kcal/mol, reaction energy 23.1 ± 0.6 kcal/mol

C[C@@H](Cl)[C@H:1]1[C@H:2](C)[CH2:3][C@H:4]1N>>CC(Cl)/[CH:1]=[CH:4]\N.C[CH:2]=[CH2:3]
broken C1-C2, C3-C4
activation energy 68.1 ± 2.1 kcal/mol, reaction energy 19.5 ± 0.6 kcal/mol

C[C@@H]1C[C@@H:3]([NH2:4])[C@H:2]1[C@@H:1](C)Cl>>CC(C[CH-:3][NH3+:4])/[CH:2]=[C:1](\C)Cl
broken C1-H5, C2-C3; formed N4-H5
activation energy 77.2 ± 0.7 kcal/mol, reaction energy 64.1 ± 0.6 kcal/mol